Loss of propene, calculated (electronic energies, gas phase; products apart; closed-shell steps only; from a machine-learned potential, ±0.6 kcal/mol)

barrier, reaction energy in kcal/mol
C=CCOCF>>C=CC.O=CF  44.0  -5.4
CC(C)OC(=S)SCN>>C=CC.NCSC(=O)S  44.9  +15.9
C#CN(CC)C(C)C>>C=C=NCC.C=CC  48.4  +7.4
CC(C)OC1=CPOC1>>C=CC.O=C1COPC1  48.4  +10.2
CC(C)C(Cl)/C(Cl)=C\CF>>C=CC.FCC/C(Cl)=C/Cl  61.2  +25.2
CCCC(=O)/N=C/N>>C=CC.NCN=C=O  63.0  +28.1
CC(C)C(Cl)/C(Cl)=C\CF>>C=CC.FCC/C(Cl)=C\Cl  63.6  +25.6
CBN/C=C/CCCC>>C=CC.C=CCNBC  64.7  +28.9
CC(C)OC(=S)SCN>>C=CC.NCSC(O)=S  65.0  +24.5
CC(C)OC1=CPOC1>>C=CC.OC1=CPOC1  66.3  +21.9
CC(C)SC(C)(O)O>>C=CC.CC(O)(O)S  67.6  +23.6
C=CCC(=C)C(P)OC>>C#CC(P)OC.C=CC  71.6  +38.9